Loss of acetone: 6 computed examples (gas phase, no zero-point energy; products apart; closed-shell steps only; from a machine-learned potential, ±0.7 kcal/mol)

(barrier, reaction energy; kcal/mol)
CC(C)(O)C=C=NC(C)(C)S>>C#CNC(C)(C)S.CC(C)=O  45  26
CC(C)(O)C=C=NC(C)(C)S>>C=C=NC(C)(C)S.CC(C)=O  65  11
CC=C=C(CCC)OC(C)C>>CC(C)=O.CCC#CCCC  49  3
C=C(C)OC(O)(Cl)SCC>>CC(C)=O.CCSC(=O)Cl  29  -20
CCN(P)C/C=C/C(C)(C)O>>C=CCN(P)CC.CC(C)=O  87  12
CN(C(=O)F)C(C)(C)O>>C/N=C(/O)F.CC(C)=O  28  28